Computed reactions, easiest found (gas phase, no zero-point energy; reactants and products apart; closed-shell steps only)

Reactant: N/C(=C\O)CBr
Product: [NH3+]/C(=C\[O-])CBr
Barrier: 18 ± 1 kcal/mol
Reaction energy: 18 ± 1 kcal/mol

Reactant: N/C(=C\O)CBr
Product: C=C(N)C(O)Br
Barrier: 34 ± 1 kcal/mol
Reaction energy: 0 ± 1 kcal/mol

Reactant: N/C(=C\O)CBr
Product: Br.C=C(N)C=O
Barrier: 40 ± 1 kcal/mol
Reaction energy: 9 ± 1 kcal/mol

Reactant: N/C(=C\O)CBr
Product: N/C(=C\Br)CO
Barrier: 68 ± 1 kcal/mol
Reaction energy: 4 ± 1 kcal/mol

---

Reactant: C/N=C(/OCN)C(=O)Br
Product: C=N.CNC(=O)C(=O)Br
Barrier: 24 ± 1 kcal/mol
Reaction energy: 3 ± 1 kcal/mol

Reactant: C/N=C(/OCN)C(=O)Br
Product: CN(CN)C(=O)C(=O)Br
Barrier: 34 ± 1 kcal/mol
Reaction energy: -14 ± 1 kcal/mol

Reactant: C/N=C(/OCN)C(=O)Br
Product: C/N=C1/OCNC1(O)Br
Barrier: 42 ± 1 kcal/mol
Reaction energy: 4 ± 1 kcal/mol

Reactant: C/N=C(/OCN)C(=O)Br
Product: C=N/C(OCN)=C(\O)Br
Barrier: 50 ± 1 kcal/mol
Reaction energy: 21 ± 1 kcal/mol

Reactant: C/N=C(/OCN)C(=O)Br
Product: Br.C=NC(=C=O)OCN
Barrier: 59 ± 1 kcal/mol
Reaction energy: 46 ± 1 kcal/mol

---

Reactant: C[C@@H]1OP(S)[C@H](C)C/C1=N/O
Product: C[C@H](C/C(=N/O)[C@H](C)O)P=S
Barrier: 33 ± 1 kcal/mol
Reaction energy: 22 ± 1 kcal/mol

Reactant: C[C@@H]1OP(S)[C@H](C)C/C1=N/O
Product: CCC/C(=N/O)C(C)OP=S
Barrier: 56 ± 1 kcal/mol
Reaction energy: 1 ± 1 kcal/mol

Reactant: C[C@@H]1OP(S)[C@H](C)C/C1=N/O
Product: C/C=C(\CC(C)P(O)S)N=O
Barrier: 57 ± 1 kcal/mol
Reaction energy: 19 ± 1 kcal/mol

Reactant: C[C@@H]1OP(S)[C@H](C)C/C1=N/O
Product: C=C/C(CC(C)P(O)S)=N\O
Barrier: 61 ± 1 kcal/mol
Reaction energy: 9 ± 1 kcal/mol

Reactant: C[C@@H]1OP(S)[C@H](C)C/C1=N/O
Product: C[C@@H]1OP(S)[C@H](C)C=C1NO
Barrier: 68 ± 1 kcal/mol
Reaction energy: 10 ± 1 kcal/mol

Reactant: C[C@@H]1OP(S)[C@H](C)C/C1=N/O
Product: C[C@@H]1OP(S)[C@H](C)C[C@@H]1N=O
Barrier: 82 ± 1 kcal/mol
Reaction energy: 15 ± 1 kcal/mol

---

Reactant: CCP1CCOCO1
Product: C=C.C=O.CCP=O
Barrier: 57 ± 1 kcal/mol
Reaction energy: 48 ± 1 kcal/mol

Reactant: CCP1CCOCO1
Product: C=COCOPCC
Barrier: 72 ± 1 kcal/mol
Reaction energy: 24 ± 1 kcal/mol

Reactant: CCP1CCOCO1
Product: CC[PH]12CC1OCO2
Barrier: 72 ± 1 kcal/mol
Reaction energy: 50 ± 1 kcal/mol

Reactant: CCP1CCOCO1
Product: C=CP(CC)OCO
Barrier: 75 ± 1 kcal/mol
Reaction energy: 10 ± 1 kcal/mol

Reactant: CCP1CCOCO1
Product: CC/P=C/COCO
Barrier: 77 ± 1 kcal/mol
Reaction energy: 31 ± 1 kcal/mol

Reactant: CCP1CCOCO1
Product: C/C=P/OCOCC
Barrier: 91 ± 1 kcal/mol
Reaction energy: 19 ± 1 kcal/mol

---

Reactant: C=CCN(O)S.Nc1on(F)osc1N
Product: C[C@@H](CN(O)S)[C@]1(N)ON(F)OSC1=N
Barrier: 39 ± 1 kcal/mol
Reaction energy: -26 ± 1 kcal/mol

Reactant: C=CCN(O)S.Nc1on(F)osc1N
Product: F.Nc1on(/C=C\CN(O)S)osc1N
Barrier: 67 ± 2 kcal/mol
Reaction energy: -45 ± 1 kcal/mol

---

Reactant: BSC(CC)/N=C/C
Product: BSC(C)/N=C/CC
Barrier: 48 ± 1 kcal/mol
Reaction energy: 0 ± 1 kcal/mol

Reactant: BSC(CC)/N=C/C
Product: BSC(CC)NC=C
Barrier: 69 ± 1 kcal/mol
Reaction energy: 4 ± 1 kcal/mol

---

Reactant: CBC(=O)C#CC(C)CC
Product: C=C.CBC(=O)C=C=CC
Barrier: 62 ± 1 kcal/mol
Reaction energy: 23 ± 1 kcal/mol

Reactant: CBC(=O)C#CC(C)CC
Product: CBC(O)=C=C1CC1CC
Barrier: 74 ± 1 kcal/mol
Reaction energy: 16 ± 1 kcal/mol

Reactant: CBC(=O)C#CC(C)CC
Product: C#CC(=O)BC.C=CCC
Barrier: 106 ± 1 kcal/mol
Reaction energy: 34 ± 1 kcal/mol

---

Reactant: CC1=CC(N)=CC1O
Product: CC1=C(O)CC(N)=C1
Barrier: 37 ± 1 kcal/mol
Reaction energy: -1 ± 1 kcal/mol

Reactant: CC1=CC(N)=CC1O
Product: CC1(O)C=CC(N)=C1
Barrier: 40 ± 1 kcal/mol
Reaction energy: 1 ± 1 kcal/mol

Reactant: CC1=CC(N)=CC1O
Product: C[C@@]12C=C(N)C[C@@H]1O2
Barrier: 53 ± 1 kcal/mol
Reaction energy: 10 ± 1 kcal/mol

Reactant: CC1=CC(N)=CC1O
Product: C[C@@H]1C=C(N)[C@H]2O[C@@H]12
Barrier: 73 ± 2 kcal/mol
Reaction energy: 15 ± 1 kcal/mol

Reactant: CC1=CC(N)=CC1O
Product: C/C=C/C(N)=C\C=O
Barrier: 73 ± 1 kcal/mol
Reaction energy: 2 ± 1 kcal/mol

Reactant: CC1=CC(N)=CC1O
Product: C[C@@]12CC(=N)[C@@H]1[C@@H]2O
Barrier: 89 ± 1 kcal/mol
Reaction energy: 27 ± 1 kcal/mol